Loss of ammonia: 12 computed examples (gas phase, electronic energies; products apart; closed-shell steps only; ±0.6 kcal/mol)

barrier, reaction energy in kcal/mol
C/N=C(\C)C(C)(N)O → C/N=C(\C)C(C)=O.N: 39, 10
CC/C=N/C(O)/N=N\CN → C=N/N=C(O)/N=C/CC.N: 45, -12
CC(N)(CCC#N)N[SiH3] → C/C(CCC#N)=N/[SiH3].N: 49, 17
CC#CCC(N)(N)C=O → CC#CCC(=N)C=O.N: 53, 12
CC(=O)C(=N)C(N)N → CC(=O)C(=N)C=N.N: 56, 15
C=C(C)C(C)(N)NC → C=C(C)/C(C)=N\C.N: 59, 10
C=C(C)C(C)(N)NC → C=C(C)/C(C)=N/C.N: 60, 7
C/C=C(/CN)C1=CC1 → C=CC(=C)C1=CC1.N: 72, 13
C=NC(CN)ON → C=NC(=O)CN.N: 73, -39
CC(N)(F)C(=O)SN → C=C(F)C(=O)SN.N: 75, 25
CC[C@@H](C)[C@@H](N)SC → CC/C(C)=C/SC.N: 77, 13
CO[C@@H](CO)[C@H](N)OCCl → CO/C(=C\OCCl)CO.N: 83, 25